Computed reactions, easiest found (gas phase, no zero-point energy; products apart; closed-shell steps only; ±0.5 kcal/mol)

{
 "reactant": "CC/N=C(\\C)[SiH2]C",
 "reactions_kcal_mol": [
  {
   "product": "C.C=NC(=C)[SiH2]C",
   "barrier": 79,
   "reaction_energy": 20,
   "type": "loss of methane"
  }
 ]
}